Calculated barriers (gas phase, electronic energies; relative to separate molecules; closed-shell steps only; from a machine-learned potential)

{"reactant": "C=CC(=C)C.CC[SiH2]Cl", "reactions_ev": [{"product": "C/C=C(/C)C[SiH](Cl)CC", "barrier": 1.42, "error": 0.03, "type": "addition"}, {"product": "C=C(C)CC[SiH](Cl)CC", "barrier": 2.07, "error": 0.03, "type": "addition"}, {"product": "CC[SiH](Cl)CC=C(C)C", "barrier": 2.17, "error": 0.03, "type": "addition"}, {"product": "C/C=C(\\C)C[SiH](Cl)CC", "barrier": 2.19, "error": 0.03, "type": "addition"}, {"product": "C=CC(C)(CC)C[SiH2]Cl", "barrier": 2.49, "error": 0.03}, {"product": "C=C(C)[C@@H](C)[C@H](C)[SiH2]Cl", "barrier": 3.71, "error": 0.03, "type": "addition"}]}


{"reactant": "COCCCC(C)C", "reactions_ev": [{"product": "C=CCC(C)C.CO", "barrier": 3.17, "error": 0.01, "type": "loss of methanol"}, {"product": "C.CC(C)CCC=O", "barrier": 3.92, "error": 0.09, "type": "loss of methane"}, {"product": "C=CC.CCCOC", "barrier": 4.12, "error": 0.09, "type": "loss of propene"}, {"product": "CC1(C)CCC1.CO", "barrier": 4.53, "error": 0.01, "type": "loss of methanol"}]}


{"reactant": "BC.CO[SiH2]Cl", "reactions_ev": [{"product": "CBCl.CO[SiH3]", "barrier": 0.58, "error": 0.02}]}


{"reactant": "CC1(C(=N)S)NN1", "reactions_ev": [{"product": "CC1(C(N)=S)NN1", "barrier": 1.47, "error": 0.02, "type": "[1,3] hydrogen shift"}, {"product": "CC1NN1.N=C=S", "barrier": 3.6, "error": 0.02}, {"product": "C=C(NN)C(=N)S", "barrier": 3.64, "error": 0.02}]}


{"reactant": "CC[SiH2]Cl.c1ccncc1", "reactions_ev": [{"product": "CC[Si@@H](Cl)[C@H]1C=CCN=C1", "barrier": 1.82, "error": 0.03, "type": "addition"}, {"product": "CC[Si@@H](Cl)[C@@H]1C=CCC=N1", "barrier": 1.86, "error": 0.03, "type": "addition"}, {"product": "CC[SiH](Cl)N1C=CC=CC1", "barrier": 1.96, "error": 0.03, "type": "addition"}, {"product": "CC[SiH](Cl)N1C=CCC=C1", "barrier": 2.09, "error": 0.03, "type": "addition"}, {"product": "CC[SiH](Cl)C1C=CNC=C1", "barrier": 2.51, "error": 0.03, "type": "addition"}, {"product": "C[C@@H]([SiH2]Cl)[C@@H]1C=CCC=N1", "barrier": 2.96, "error": 0.03, "type": "addition"}, {"product": "C[C@@H]([SiH2]Cl)[C@@H]1C=CCN=C1", "barrier": 3.19, "error": 0.04, "type": "addition"}, {"product": "CC([SiH2]Cl)C1C=CNC=C1", "barrier": 3.53, "error": 0.03, "type": "addition"}, {"product": "Cl[SiH2]CCC1C=CNC=C1", "barrier": 3.86, "error": 0.03, "type": "addition"}]}


{"reactant": "S[SiH2]Cl.[SiH4]", "reactions_ev": [{"product": "[SiH3]Cl.[SiH3]S", "barrier": 1.72, "error": 0.01}, {"product": "[H][H].[SiH3]S[SiH2]Cl", "barrier": 1.99, "error": 0.01}, {"product": "Cl.[SiH3][SiH2]S", "barrier": 2.48, "error": 0.01}]}


{"reactant": "C=CC=C.OC[SiH2]Cl", "reactions_ev": [{"product": "C/C=C\\C[SiH](Cl)CO", "barrier": 1.3, "error": 0.02, "type": "addition"}, {"product": "C/C=C\\CC(O)[SiH2]Cl", "barrier": 1.94, "error": 0.09, "type": "addition"}, {"product": "C=CC(CCl)[SiH2]CO", "barrier": 2.11, "error": 0.02}, {"product": "C/C=C/C[SiH](Cl)CO", "barrier": 2.16, "error": 0.02, "type": "addition"}, {"product": "C=CC(C)OC[SiH2]Cl", "barrier": 2.21, "error": 0.02, "type": "addition"}]}


{"reactant": "CCO[C@@](C)(O)[C@@](C)(S)Cl", "reactions_ev": [{"product": "C=C(S)C(C)(O)OCC.Cl", "barrier": 1.77, "error": 0.03, "type": "loss of hydrogen chloride"}, {"product": "CC(=O)C(C)(S)Cl.CCO", "barrier": 2.0, "error": 0.03, "type": "loss of ethanol"}, {"product": "CCOC(C)(O)C(C)=S.Cl", "barrier": 2.14, "error": 0.03, "type": "loss of hydrogen chloride"}, {"product": "C=C.CC(O)(O)C(C)(S)Cl", "barrier": 3.0, "error": 0.03, "type": "loss of ethylene"}, {"product": "C=C(OCC)C(C)(S)Cl.O", "barrier": 3.02, "error": 0.03, "type": "loss of water"}, {"product": "C=C(O)C(C)(S)Cl.CCO", "barrier": 3.22, "error": 0.03, "type": "loss of ethanol"}, {"product": "C.CCOC(=O)C(C)(S)Cl", "barrier": 3.63, "error": 0.03, "type": "loss of methane"}]}


{"reactant": "CS(=O)(=O)[SiH2]Cl.O=COO", "reactions_ev": [{"product": "CS(=O)(=O)[SiH2]OC(Cl)OO", "barrier": 1.15, "error": 0.03}, {"product": "CS(=O)(=O)[SiH](Cl)OCOO", "barrier": 1.25, "error": 0.03, "type": "addition"}, {"product": "C=S(=O)(OC(O)OO)[SiH2]Cl", "barrier": 2.0, "error": 0.03, "type": "addition"}]}


{"reactant": "COC(=O)[SiH2]Cl.c1cc[nH]c1", "reactions_ev": [{"product": "COC(=O)[Si@@H](Cl)[C@@H]1C=CCN1", "barrier": 1.42, "error": 0.03, "type": "addition"}, {"product": "CO.O=C([SiH2]Cl)n1cccc1", "barrier": 2.2, "error": 0.03}, {"product": "CO[C@@]1([C@@H]2CC=CN2)O[Si@H]1Cl", "barrier": 2.88, "error": 0.03}]}


{"reactant": "C=Cn1nccn1.OC/C=C/CS", "reactions_ev": [{"product": "C[C@@H]([C@H](/C=C/O)CS)n1nccn1", "barrier": 1.45, "error": 0.04, "type": "addition"}, {"product": "OCC(/C=C/S)CCn1nccn1", "barrier": 1.48, "error": 0.04, "type": "addition"}, {"product": "C[C@@H]([C@H](/C=C\\S)CO)n1nccn1", "barrier": 1.51, "error": 0.04, "type": "addition"}, {"product": "C[C@@H]([C@@H](/C=C/S)CO)n1nccn1", "barrier": 1.51, "error": 0.04, "type": "addition"}, {"product": "C=CN1N=CC(OC/C=C/CS)N1", "barrier": 2.63, "error": 0.04, "type": "addition"}]}


{"reactant": "C=C1OCCOS1", "reactions_ev": [{"product": "CC(=S)OCC=O", "barrier": 2.35, "error": 0.02}, {"product": "S=C1COCCO1", "barrier": 2.53, "error": 0.09, "type": "[1,3] shift of a group"}, {"product": "C=COSC(C)=O", "barrier": 2.68, "error": 0.02}, {"product": "C=COC(=C)SO", "barrier": 3.32, "error": 0.02}, {"product": "C=COSC(=C)O", "barrier": 3.33, "error": 0.02}, {"product": "C=C1OC(C)OS1", "barrier": 3.39, "error": 0.02}, {"product": "[C]1COCCOS1", "barrier": 3.6, "error": 0.03, "type": "[1,2] shift of a group"}]}